Calculated reactions (gas phase, no zero-point energy; reactants and products apart; closed-shell steps only; from a machine-learned potential)

NC(=O)C[S+:1]([CH3:2])[BH3-:3]>>NC(=O)C[S:1][BH2:3].[CH4:2]
broken S1-C2, B3-H4; formed C2-H4
activation energy 307 ± 3 kJ/mol, ΔE = -46 ± 2 kJ/mol

---

CO[C@H]1C[S:1][C@@H:2]1N=O>>COC(C[S-:1])[CH:2]=[N+]=O
broken S1-C2
activation energy 146 ± 9 kJ/mol, ΔE = 112 ± 9 kJ/mol

CO[C@H:1]1CS[C@@H:2]1N=[O:3]>>CO[CH:1]1CS[CH:2]=N[O:3]1
broken C1-C2; formed C1-O3
activation energy 161 ± 2 kJ/mol, ΔE = -111 ± 2 kJ/mol

---

C=[C:1]=C(NOC)[P:2](C#N)[S:3][CH3:4]>>C=[CH:1]/C(NOC)=[P:2]/C#N.[S:3]=[CH2:4]
broken P2-S3, C4-H5; formed C1-H5
activation energy 167 ± 3 kJ/mol, ΔE = 78 ± 3 kJ/mol

CON[C:2](=C=[CH2:1])[P:3](C#[N:4])SC>>CON[C:2]#C[CH2:1][N:4]=C=[P:3]SC
broken C2-P3; formed C1-N4
activation energy 191 ± 3 kJ/mol, ΔE = 144 ± 3 kJ/mol

C=[C:1]=C(P(C#N)SC)[NH:2][O:3]C>>C=[C:1](C(P(C#N)SC)=[NH:2])[O:3]C
broken N2-O3; formed C1-O3
activation energy 199 ± 9 kJ/mol, ΔE = -226 ± 3 kJ/mol

C=[C:1]=C(P(C#N)SC)[NH:2]OC>>C=[CH:1]/C(P(C#N)SC)=[N:2]/OC
broken N2-H3; formed C1-H3
activation energy 212 ± 3 kJ/mol, ΔE = -103 ± 3 kJ/mol

C=C=[C:1]([NH:2][O:3]C)[P:4](C#N)SC>>C=C=[C:1]=[NH:2].CS[P:4](C#N)[O:3]C
broken C1-P4, N2-O3; formed O3-P4
activation energy 247 ± 4 kJ/mol, ΔE = -73 ± 3 kJ/mol

---

FC[CH:2](C=[CH2:1])[O:3][CH3:4]>>FC/[CH:2]=C/[CH3:1].[O:3]=[CH2:4]
broken C2-O3, C4-H5; formed C1-H5
activation energy 200 ± 2 kJ/mol, ΔE = 33 ± 2 kJ/mol

FC[CH:2](C=[CH2:1])[O:3][CH3:4]>>FC/[CH:2]=C\[CH3:1].[O:3]=[CH2:4]
broken C2-O3, C4-H5; formed C1-H5
activation energy 210 ± 2 kJ/mol, ΔE = 40 ± 2 kJ/mol

C=[CH:1][CH:2](CF)[O:3]C>>C=[C:1]=[CH:2]CF.C[OH:3]
broken C1-H4, C2-O3; formed O3-H4
activation energy 339 ± 2 kJ/mol, ΔE = 115 ± 2 kJ/mol

---

BrCC1CSC([OH:3])=C1[S:2][CH3:1]>>BrCC1CSC(=[O:3])C1=[S:2].[CH4:1]
broken C1-S2, O3-H4; formed C1-H4
activation energy 239 ± 3 kJ/mol, ΔE = 32 ± 3 kJ/mol

CSC1=C(O)SC[CH:1]1[CH2:2][Br:3]>>CSC1=C(O)SC[C:1]1=[CH2:2].[BrH:3]
broken C1-H4, C2-Br3; formed Br3-H4
activation energy 266 ± 3 kJ/mol, ΔE = 69 ± 3 kJ/mol

CSC1=[C:1]([OH:2])[S:3]CC1CBr>>CSC(C(CBr)C[SH:3])=[C:1]=[O:2]
broken C1-S3, O2-H4; formed S3-H4
activation energy 267 ± 3 kJ/mol, ΔE = 69 ± 3 kJ/mol

CSC1=C(O)[S:1][CH2:2][CH:3]1CBr>>CS/C(C(O)=[S:1])=[C:3](\CBr)[CH3:2]
broken S1-C2, C3-H4; formed C2-H4
activation energy 292 ± 3 kJ/mol, ΔE = 37 ± 3 kJ/mol

CS[C:1]1=C(O)[S:2][CH2:3][CH:4]1CBr>>CS[CH:1](C(O)=[S:2])[C:4](CBr)=[CH2:3]
broken S2-C3, C4-H5; formed C1-H5
activation energy 341 ± 3 kJ/mol, ΔE = 56 ± 3 kJ/mol

---

CC(Cl)(CO)[OH:1].F/C=C\[C:3]#[CH:2]>>CC(Cl)(CO)[O:1][C:3](/C=C\F)=[CH2:2]
broken O1-H4; formed O1-C3, H4-C2
activation energy 211 ± 3 kJ/mol, ΔE = -101 ± 3 kJ/mol

CC(Cl)(CO)[OH:1].F/C=C\[C:3]#[CH:2]>>CC(Cl)(CO)[O:1]/[CH:2]=[CH:3]/C=C\F
broken O1-H4; formed O1-C2, H4-C3
activation energy 235 ± 3 kJ/mol, ΔE = -118 ± 3 kJ/mol

CC(Cl)(CO)[OH:1].F/[CH:3]=C\C#[CH:2]>>CC(Cl)(CO)[O:1][CH:2]=C=C[CH2:3]F
broken O1-H4; formed O1-C2, H4-C3
activation energy 285 ± 3 kJ/mol, ΔE = -35 ± 3 kJ/mol